Calculated relative energies of isomers, kJ/mol (electronic energies, gas phase; best shapes found)

C/C(=C(/O)C=S)C(C)(C)F < C/C(=C(/S)C=O)C(C)(C)F < C/C(=C1\SC1O)C(C)(C)F < CC(C)(F)[C@]1(C)C(=S)[C@@H]1O
0, 10 ± 3, 56 ± 3, 118 ± 3

---

CC(=O)C(=C=C=S)CCC=O < CC(=O)[C@]1(C#CS)C[C@H]1C=O < CC(=O)C1=C=C(S)OC=CC1 < CC1=C2C[C@H](O1)[C@H]1OC(S)=C21
0, 39 ± 3, 63 ± 3, 319 ± 3

---

OCSCN(O)CO < [O-][NH+](CO)CSCO < OC[N+](O)(CO)C[S-]
0, 37 ± 2, 61 ± 2

---

CC[C@]12C[C@H](CN1)C(N)=C2Br < CCC1=C(Br)[C@H](N)[C@@H](C=N)C1 < CCC1=CC(/C(N)=C/Br)CN1
0, 7 ± 3, 18 ± 3

---

F[C@@]12C[C@@](CCl)(CO1)CO2 < C=C(CF)CC(=O)OCCl < C=C(COCCl)CC(=O)F < C=C1COC(F)(OCCl)C1 < C=C(/C=C(\F)OCCl)CO < C=C(/C=C(/F)OCCl)CO
0, 12 ± 3, 25 ± 3, 34 ± 3, 128 ± 3, 133 ± 3

---

C[C@H]1CCO[C@@]1(C)C=O < C=C[C@H](C)[C@H](O)C(C)=O < C=C[C@H](C)[C@@H](O)C(C)=O < CC(=O)[C@H](O)[C@@H]1C[C@H]1C < C/C=C/CO/C(C)=C\O
0, 9 ± 2, 12 ± 2, 47 ± 2, 101 ± 2